Easiest reactions found, calculated (gas phase, electronic energies; relative to separate molecules; machine-learned potential)

reaction, barrier, reaction energy (kcal/mol)
CC(=O)N=S.O=C1NN2CN12>>CC(=O)N([S-])C[N+]1=NNC1=O,33.3 ± 2.1,-36.6 ± 2.1
CC(=O)N=S.O=C1NN2CN12>>C/C(O)=[N+](\[S-])C1N2NC(=O)N12,38.3 ± 2.2,-20.7 ± 2.1
CSC1=C(N)CO1>>C=C(N)C(=O)SC,23.9 ± 0.5,-40.3 ± 0.5